Isomers by computed energy, kcal/mol (gas phase, electronic energies; best shapes found; machine-learned potential)

isomer,energy
O/N=C1\CBOC1=S,0.0
O=[NH+]C1=C([S-])OBC1,3.1 ± 0.6
O=NC(=C=S)CBO,27.1 ± 0.6
CBOC([S-])=C=[N+]=O,31.4 ± 0.6
[OH2+]/N=C1\C=[BH-]OC1=S,51.1 ± 0.6

---

isomer,energy
CCC(NC(C)=O)OCBr,0.0
C[C@H]1N[C@H](OCBr)CCO1,16.7 ± 0.7
C/C=N/C(CCO)OCBr,28.0 ± 0.7
C/C=N\C(CCO)OCBr,32.5 ± 0.7
C=CNC(CCO)OCBr,34.0 ± 0.7
C=COCCC(N)OCBr,35.7 ± 0.7
CC(N)OC/C=C/OCBr,39.1 ± 0.7

---

isomer,energy
OCC1CC=CO1,0.0
OCC1C=CCO1,3.7 ± 0.3
O=CC/C=C\CO,4.5 ± 0.3
O/C=C/C=C\CO,9.2 ± 0.3
O/C=C/[C@H]1C[C@H]1O,19.2 ± 0.3

---

isomer,energy
C=CCCC(=N)C#N,0.0
C=CC/N=C(/C)C#N,3.2 ± 0.6
C=CCNC(=C)C#N,7.0 ± 0.6
C=C/C=[NH+]/[C-](C)C#N,19.1 ± 0.6
C=C1CNC(=C=N)C1,23.0 ± 0.6
C=CCN1C(=C)C1=N,50.4 ± 0.6